Calculated reactions, lowest barriers found (electronic energies, gas phase; relative to the pair in contact; products in contact; machine-learned potential)

Reactant: COC(=O)OC.[OH-]
Product: O.[CH2-]OC(=O)OC
Barrier: 26 ± 1 kJ/mol
Reaction energy: 20 ± 1 kJ/mol

Reactant: CC#N.NCCC(=O)O[O-]
Product: N#CCO.NCCC(=O)[O-]
Barrier: 94 ± 3 kJ/mol
Reaction energy: -327 ± 3 kJ/mol

Reactant: COC(=O)OCS.[Br-]
Product: C=S.COC(=O)O.[Br-]
Barrier: 121 ± 3 kJ/mol
Reaction energy: 16 ± 2 kJ/mol

Reactant: COC(=O)OCS.[Br-]
Product: COC(=O)OCBr.[SH-]
Barrier: 162 ± 2 kJ/mol
Reaction energy: 131 ± 3 kJ/mol

Reactant: COC(=O)OCS.[Br-]
Product: CBr.O=C([O-])OCS
Barrier: 264 ± 2 kJ/mol
Reaction energy: 35 ± 3 kJ/mol

Reactant: COC(=O)OCS(C)(=O)=O.C[S-]
Product: CS(=O)(=O)COC(=O)[O-].CSC
Barrier: 36 ± 4 kJ/mol
Reaction energy: -152 ± 4 kJ/mol